Computed reactions and their energies (electronic energies, gas phase; relative to separate molecules; products in contact; from a machine-learned potential, ±0.02 eV)

Reactions of N/C(=C/C(N)Br)CF

| product | reaction energy (eV) | kind |
|---|---|---|
| N/C(=C/C=[NH2+])CF.[Br-] | 0.30 | dissociation |
| N=CCC(N)(Br)CF | -0.05 |  |

Reactions of C/C(S)=C\C#N.S=C1OOOO1

| product | reaction energy (eV) | kind |
|---|---|---|
| CC1(S)C=C=NC2(OOOO2)S1 | 0.90 | [4+2] cycloaddition |